Easiest computed reactions found for NCO, by partner (gas phase, no zero-point energy; reactants and products apart; machine-learned potential)

| partner | products | barrier (eV) | reaction energy (eV) |
|---|---|---|---|
| hydrogen fluoride | C=O.F.N | 0.32 ± 0.01 | 0.63 ± 0.01 |
| phosphaethene | CPOCN | 1.12 ± 0.02 | -1.57 ± 0.02 |
| N,N-dimethylvinylamine | CC(OCN)N(C)C | 1.53 ± 0.02 | -0.70 ± 0.02 |
| silane | NCO[SiH3].[H][H] | 1.57 ± 0.01 | -0.72 ± 0.01 |
| formic acid | NCOC(O)O | 1.67 ± 0.02 | -0.07 ± 0.02 |
| 2-methoxybutadiene | CO/C(C)=C/CNCO | 1.81 ± 0.03 | -0.61 ± 0.03 |
| ethanol | CCO.O.[CH]N | 2.06 ± 0.02 | 2.20 ± 0.02 |
| vinyl alcohol | CC(O)OCN | 2.07 ± 0.02 | -1.01 ± 0.02 |